[4+2] cycloaddition: 6 computed examples (gas phase, electronic energies; relative to separate molecules; closed-shell steps only; ±0.8 kcal/mol)

barrier in kcal/mol
C=COC(=S)Cl.O=c1nc(F)on1Cl | F[C@]12N=C(OC[C@H]1OC(=S)Cl)N(Cl)O2 | 67.5
C/C=C(\C)C#N.C=C(Cl)/C=C/C | C/C=C(\C)C1=NC(C)C=C(Cl)C1 | 29.8
O=C1N=C1Cl.O=C1OOOC1=O | O=C1OOO[C@]12OC1=N[C@]1(Cl)O2 | 42.7
C1=CSNOC1.C=C([SiH3])C=S | [SiH3]C1=CS[C@H]2SNOC[C@H]2C1 | 16.2
BrC1C=NC1.FC#CC1=CC1 | FC1=C=C2C[C@H]2N2C[C@@H](Br)[C@H]12 | 20.6
C=C(F)C(=S)C1=NOO1.C=NC1=C(F)N=NO1 | C=N[C@]12ON(C[C@@]1(F)C(=S)C1=NOO1)N=C2F | 25.1